Easiest calculated reactions found for C#CCCN, by partner (electronic energies, gas phase; relative to separate molecules; closed-shell steps only)

barrier and reaction energy in kcal/mol
ozone → NCCC1=COOO1   7.2 ± 0.6   -63.7 ± 0.6
phosphaethene → NCC=C=CCP   21.1 ± 0.5   -25.5 ± 0.5
1,3-butadiene → NCCC1=CCC=CC1   25.2 ± 0.6   -58.1 ± 0.6
vinyl alcohol → C=C(CC=O)CCN   28.2 ± 0.6   -43.7 ± 0.6
N,N-dimethylvinylamine → CN(C)CCC=C=CCN   30.9 ± 0.7   -19.2 ± 0.7
hydrogen cyanide → N=CC=C=CCN   33.9 ± 0.5   -11.7 ± 0.5
pyrrole → NCCC1=C[C@@H]2C=C[C@H]1N2   34.3 ± 0.7   -4.1 ± 0.7
pyridine → NCCC1=C[C@@H]2C=C[C@H]1C=N2   35.2 ± 0.8   -13.1 ± 0.8
phenol → NCCC1=C[C@@H]2C=C[C@H]1C(O)=C2   43.9 ± 0.9   -3.4 ± 0.8
ethanol → C=C(CCN)OCC   48.2 ± 0.6   -34.9 ± 0.6
hydroxylamine → C=C(CCN)ON   49.4 ± 0.5   -32.6 ± 0.5
phosphine → C=C(P)CCN   49.5 ± 0.4   -36.7 ± 0.4
methylamine → C=C(CCN)NC   68.5 ± 0.5   -39.3 ± 0.5
dimethylamine → C=C(CCN)N(C)C   81.6 ± 2.1   -37.2 ± 0.6